Computed reactions, easiest found (electronic energies, gas phase; reactants and products apart; closed-shell steps only; ±0.6 kcal/mol)

reaction, barrier, reaction energy (kcal/mol)
C=[N+](C)[O-].CCC1CO1 -> CCC(C=O)ON(C)C | 42.6 | -34.0
C=[N+](C)[O-].CCC1CO1 -> CCC1(CN(C)O)CO1 | 43.9 | -24.7
C=[N+](C)[O-].CCC1CO1 -> CCC1COCN(C)O1 | 49.2 | -37.7
CCN1N=CCC1C=O -> C/C=N/N=C\C/C=C/O | 58.5 | +16.2
CCN1N=CCC1C=O -> CC[NH+]1[N-]C=CC1C=O | 59.2 | +30.9
CCN1N=CCC1C=O -> CCn1cccn1.[C-]#[O+].[H][H] | 63.5 | +6.3
CCN1N=CCC1C=O -> CCN1N=CC/C1=C\O | 73.9 | +7.4
CCN1N=CCC1C=O -> CCN1N[C]CC1C=O | 75.6 | +37.4
NC1=CC(Cl)C1 -> Cl.N=C1C=CC1 | 30.9 | +19.1
NC1=CC(Cl)C1 -> C=C(N)/C=C/Cl | 32.4 | -5.1
NC1=CC(Cl)C1 -> N=C1CC(Cl)C1 | 79.3 | -2.0
NC1=CC(Cl)C1 -> CC(Cl)C=C=N | 93.1 | +1.0